Calculated barriers (electronic energies, gas phase; closed-shell steps only; machine-learned potential)

From C=C(C)/C(=N\[C@H](C)F)[C@H](C)Br

| product | barrier (kcal/mol) |
|---|---|
| CC(C)=C(/N=C(/C)F)C(C)Br | 38.0 ± 0.8 |
| CC/C(C)=C(\N=C\F)C(C)Br | 67.0 ± 0.8 |

* * *

From CC(N)C(C)(C)C=C=CCl

| product | barrier (kcal/mol) |
|---|---|
| CC1[NH2+]C([CH-]Cl)=CC1(C)C | 32.7 ± 0.7 |
| CC1NC=C(Cl)CC1(C)C | 69.9 ± 0.7 |
| C=CC(C)(C)C=C=CCl.N | 74.1 ± 0.7 |

* * *

From C=NC[SiH](C)C

| product | barrier (kcal/mol) |
|---|---|
| C=[N+]([CH2-])[SiH](C)C | 35.3 ± 0.5 |
| C=[NH+]C[Si-](C)C | 64.7 ± 0.4 |
| [CH]NC[SiH](C)C | 82.7 ± 0.4 |
| C[SiH]1CCNC1 | 94.4 ± 0.5 |

* * *

From CN1C=CCOC1(Br)NN

| product | barrier (kcal/mol) |
|---|---|
| C=CC(Br)N(C)C(=O)NN | 33.5 ± 0.7 |
| CN1/C(=N/N)OCCC1Br | 55.3 ± 0.8 |
| C[NH+]1C=CCO/C1=N\N.[Br-] | 57.0 ± 0.7 |
| CN(/C=C\CO)/C(Br)=N/N | 68.4 ± 0.7 |
| CN(/C=C\CO)/C(Br)=N\N | 74.4 ± 0.7 |

* * *

From NC1(C(S)(CO)[SiH2]F)CC1

| product | barrier (kcal/mol) |
|---|---|
| CC[C@]1(N)S[C@]1(CO)[SiH2]F | 36.9 ± 0.8 |
| F[SiH3].NC1(C(=S)CO)CC1 | 69.8 ± 0.7 |
| CO.NC1(C(=S)[SiH2]F)CC1 | 75.3 ± 0.7 |
| CCC(=N)C(S)(CO)[SiH2]F | 80.0 ± 0.7 |

* * *

From CC/C(=C\N[SiH3])C(=O)CS

| product | barrier (kcal/mol) |
|---|---|
| CC/C(=C\N[SiH3])C1(O)CS1 | 28.3 ± 0.7 |
| C=S.CCC(=C=O)CN[SiH3] | 64.3 ± 0.7 |
| CCC(/C=N/[SiH3])C(=O)CS | 66.9 ± 0.7 |
| CC/C(C[NH+]=[SiH2])=C(\[O-])CS | 68.9 ± 2.1 |
| C.C=C(/C=N/[SiH3])C(=O)CS | 74.4 ± 0.8 |
| C=S.CC/C(C=O)=C\N[SiH3] | 83.3 ± 0.7 |

* * *

From C1CNCN1

| product | barrier (kcal/mol) |
|---|---|
| C=NCCN | 61.3 ± 0.4 |
| [CH-]1C[NH2+]CN1 | 81.9 ± 0.3 |
| C=NCNC | 98.8 ± 0.4 |

* * *

From CCC(=S)C(C)(C)CN

| product | barrier (kcal/mol) |
|---|---|
| C/C=C(\S)C(C)(C)CN | 61.3 ± 0.6 |
| CC[C@]1(S)C[C@@]1(C)CN | 66.5 ± 0.6 |
| C=C.CC(C)(C=S)CN | 71.8 ± 2.1 |
| C=N.CCC(=S)C(C)C | 94.6 ± 0.7 |
| CCC(=S)C(C)(C)C=N.[H][H] | 106.0 ± 0.6 |
| CCC(=S)C(C)(N)CC | 111.7 ± 0.6 |